Isomers, calculated energies in kcal/mol (gas phase, electronic energies; best shapes found; from a machine-learned potential)

N=C1OCC(N=O)O1 < N=CO/C=C(\O)N=O < N=COCC(=O)N=O < N=CO/C=C(\[O-])[NH+]=O
0.0, 6.4 ± 2.1, 9.6 ± 2.1, 26.4 ± 2.1

---

C1C[C@@H]2SCN[C@@H]2P1 < C1N[C@H]2C[C@H](CP2)S1 < PCCC1C=NCS1 < C=N[C@@H]1PCC[C@@H]1S < C1=P\CCCSCN/1 < C1=N\CSCCCP/1 < SCNC1C=CCP1 < [CH-]1[NH2+][C@@H]2PCC[C@@H]2S1
0.0, 1.0 ± 0.6, 11.8 ± 0.6, 14.0 ± 0.6, 14.8 ± 0.6, 17.3 ± 0.6, 17.6 ± 0.6, 51.2 ± 0.6